[1,3] shift of a group, calculated (gas phase, no zero-point energy; closed-shell steps only; from a machine-learned potential)

reaction energy in kJ/mol
C/C(Br)=C(/CF)C(F)(Br)CO>>CC(Br)(Br)/C(CF)=C(/F)CO  +27 ± 3
CCSC(=O)C(=S)Cl>>CCOC(=S)C(=S)Cl  +53 ± 2
CC1(C)N=CCCS1>>CC(C)=NC1CCS1  +62 ± 2
CNC1=NC1(F)Cl>>CNC1(Cl)N=C1F  +63 ± 2
C=NO/C(=C/Br)CC>>C=NC(Br)C(=O)CC  -175 ± 2
COC(C)(C)C#CN=O>>COC(C)(C)C(=O)C#N  -362 ± 3
COC#CC1(F)CN1C>>CC(=C=O)C1(F)CN1C  -176 ± 3
CCS[BH-](CCl)[NH+]1CC(F)=C1C>>CCSB[NH+]1C[C-](F)C1(C)CCl  +214 ± 4
N#CON1COC=C1[SiH3]>>N#COC1OCN=C1[SiH3]  -172 ± 3
CC(C)=C=C=C(C)O>>CC#CC(O)=C(C)C  -35 ± 1